[R]CC(=N)OCc1cccs1: calculated barriers for 5 substituents R (gas phase, electronic energies; products apart; closed-shell steps only; lowest routes found; ±0.9 kcal/mol)

R = 4-cyanophenyl: N#Cc1ccc(CC(=N)OCc2cccs2)cc1 → N#CCc1ccc(C#N)cc1.OCc1cccs1

barrier relative to R = H, reaction energy (kcal/mol)
R = cyanomethyl, +0.2, +13.5
R = oxiranyl, +0.1, +12.1
R = 4-cyanophenyl, +0.7, +13.7
R = H, 0.0, +10.7
R = formyl, +3.1, +13.6
(R = H: 64.3 kcal/mol)